Computed reactions, easiest found (gas phase, no zero-point energy; products apart; closed-shell steps only)

**COC(=O)NC(=O)NOC(F)(F)F**
1. COC(=O)N/C(O)=N\OC(F)(F)F; activation energy 44.3 ± 0.9 kcal/mol, energy change +6.4 ± 0.9 kcal/mol
2. CO/C(O)=N\C(=O)NOC(F)(F)F; activation energy 48.1 ± 0.9 kcal/mol, energy change +17.2 ± 0.9 kcal/mol
3. COC(N)=O.O=C=NOC(F)(F)F; activation energy 51.2 ± 0.9 kcal/mol, energy change +27.7 ± 0.9 kcal/mol
4. CO.O=C=NC(=O)NOC(F)(F)F; activation energy 54.4 ± 0.9 kcal/mol, energy change +26.2 ± 0.9 kcal/mol
5. COC(=N)NOC(F)(F)F.O=C=O; activation energy 77.7 ± 0.9 kcal/mol, energy change +6.8 ± 0.9 kcal/mol

---

**NCNC(=O)NCCl**
1. C=NC(=O)NCN.Cl; activation energy 35.0 ± 0.6 kcal/mol, energy change +20.3 ± 0.6 kcal/mol
2. C=N.N=C(O)NCCl; activation energy 40.4 ± 0.6 kcal/mol, energy change +34.4 ± 0.6 kcal/mol
3. NC/N=C(\O)NCCl; activation energy 44.0 ± 0.6 kcal/mol, energy change +11.7 ± 0.6 kcal/mol
4. NCN/C(O)=N\CCl; activation energy 46.3 ± 0.6 kcal/mol, energy change +15.1 ± 0.6 kcal/mol
5. NC[NH2+]/C([O-])=N/CCl; activation energy 49.4 ± 0.6 kcal/mol, energy change +30.2 ± 0.6 kcal/mol
6. NC/N=C(/O)NCCl; activation energy 50.1 ± 0.6 kcal/mol, energy change +19.3 ± 0.6 kcal/mol
7. NCCl.NCN=C=O; activation energy 53.7 ± 0.6 kcal/mol, energy change +22.0 ± 0.6 kcal/mol

---

**Nc1ccc(NC(=O)NCl)cc1**
1. Nc1ccc([NH2+]/C([O-])=N/Cl)cc1; activation energy 42.6 ± 0.8 kcal/mol, energy change +23.1 ± 0.8 kcal/mol
2. NCl.Nc1ccc(N=C=O)cc1; activation energy 44.6 ± 0.8 kcal/mol, energy change +17.5 ± 0.8 kcal/mol
3. Nc1ccc(/N=C(/O)NCl)cc1; activation energy 45.1 ± 0.8 kcal/mol, energy change +12.8 ± 0.8 kcal/mol
4. NC1=CC/C(=[NH+]\C([O-])=N\Cl)C=C1; activation energy 48.4 ± 0.8 kcal/mol, energy change +41.2 ± 0.9 kcal/mol
5. NC1=CC/C(=[NH+]/C([O-])=N/Cl)C=C1; activation energy 64.7 ± 0.8 kcal/mol, energy change +44.2 ± 0.9 kcal/mol
6. NC1=CC/C(=N/C(=O)NCl)C=C1; activation energy 79.2 ± 0.8 kcal/mol, energy change +27.6 ± 0.9 kcal/mol

---

**O=C(NO)Nc1ccco1**
1. O/N=C(/O)Nc1ccco1; activation energy 47.0 ± 0.7 kcal/mol, energy change +9.5 ± 0.7 kcal/mol
2. [O-]/C(=N\c1ccco1)[NH2+]O; activation energy 47.3 ± 0.7 kcal/mol, energy change +18.3 ± 0.7 kcal/mol
3. [O-]/C(=N\O)[NH2+]c1ccco1; activation energy 50.9 ± 0.7 kcal/mol, energy change +34.4 ± 0.7 kcal/mol
4. O=C/C=C\C=N/C(=O)NO; activation energy 72.8 ± 0.7 kcal/mol, energy change +21.7 ± 0.7 kcal/mol
5. O=C(/N=C1/CC=CO1)NO; activation energy 78.2 ± 0.7 kcal/mol, energy change +8.6 ± 0.7 kcal/mol

---

**NC(=O)NS**
1. N/C(O)=N\S; activation energy 42.7 ± 0.4 kcal/mol, energy change +13.1 ± 0.3 kcal/mol
2. N=C(O)NS; activation energy 51.4 ± 0.4 kcal/mol, energy change +15.3 ± 0.3 kcal/mol
3. N.O=C=NS; activation energy 51.5 ± 0.3 kcal/mol, energy change +26.3 ± 0.3 kcal/mol
4. N=C=O.NS; activation energy 53.6 ± 0.3 kcal/mol, energy change +22.8 ± 0.3 kcal/mol
5. N=C(N)OS; activation energy 55.5 ± 0.5 kcal/mol, energy change +26.1 ± 0.3 kcal/mol
6. N.O=C1NS1; activation energy 57.6 ± 0.4 kcal/mol, energy change +45.8 ± 0.3 kcal/mol

---

**C=CNC(=O)Nc1ccc(F)cc1**
1. C=C/N=C(/O)Nc1ccc(F)cc1; activation energy 45.5 ± 0.9 kcal/mol, energy change +16.3 ± 0.9 kcal/mol
2. O=C1N=C2C=CC(F)=CC2CCN1; activation energy 67.3 ± 0.9 kcal/mol, energy change +14.6 ± 0.9 kcal/mol
3. C/C=N/C(=O)Nc1ccc(F)cc1; activation energy 67.5 ± 0.9 kcal/mol, energy change -2.6 ± 0.9 kcal/mol
4. C#C.N=C(O)Nc1ccc(F)cc1; activation energy 76.5 ± 0.9 kcal/mol, energy change +50.7 ± 0.9 kcal/mol

---

**NC(=O)Nc1ccccc1**
1. N/C(O)=N\c1ccccc1; activation energy 42.7 ± 0.7 kcal/mol, energy change +11.5 ± 0.7 kcal/mol
2. N=C(O)Nc1ccccc1; activation energy 47.0 ± 0.7 kcal/mol, energy change +14.3 ± 0.7 kcal/mol
3. N.O=C=Nc1ccccc1; activation energy 47.1 ± 0.7 kcal/mol, energy change +19.9 ± 0.7 kcal/mol
4. N=C=O.Nc1ccccc1; activation energy 51.1 ± 0.7 kcal/mol, energy change +20.0 ± 0.7 kcal/mol
5. N=C1C=CC=CC1.N=C=O; activation energy 75.8 ± 0.7 kcal/mol, energy change +47.6 ± 0.7 kcal/mol
6. NC(=O)/N=C1\C=CC=CC1; activation energy 78.6 ± 0.7 kcal/mol, energy change +29.1 ± 0.7 kcal/mol
7. NC(=O)/N=C1/C=CC=CC1; activation energy 81.5 ± 0.7 kcal/mol, energy change +27.7 ± 0.7 kcal/mol

---

**C=CCNC(=O)NCF**
1. C=CC[NH2+]/C([O-])=N/CF; activation energy 49.2 ± 0.6 kcal/mol, energy change +31.6 ± 0.6 kcal/mol
2. C=CCNC(=O)N=C.F; activation energy 51.4 ± 0.7 kcal/mol, energy change +18.1 ± 0.6 kcal/mol
3. C=CCN=C=O.NCF; activation energy 54.2 ± 0.6 kcal/mol, energy change +21.6 ± 0.6 kcal/mol
4. OC1(NCF)CC=CN1; activation energy 72.1 ± 0.7 kcal/mol, energy change +13.1 ± 0.6 kcal/mol
5. CC1CN=C(NCF)O1; activation energy 72.1 ± 0.6 kcal/mol, energy change +0.7 ± 0.6 kcal/mol